Calculated reactions and barriers (gas phase, no zero-point energy; products apart; closed-shell steps only; from a machine-learned potential)

NOC[CH:3]([CH2:2]C=[CH2:1])[CH3:4]>>C([CH3:1])=[CH2:2].NOC[CH:3]=[CH2:4]
broken C2–C3, C4–H5; formed C1–H5
barrier 61.3 ± 0.6 kcal/mol   energy change 25.4 ± 0.6 kcal/mol

CC(CO[NH2:3])C[CH:2]=[CH2:1]>>CC1CO[NH:3][CH2:1][CH2:2]C1
broken N3–H4; formed C1–N3, C2–H4
barrier 65.7 ± 0.6 kcal/mol   energy change -16.1 ± 0.6 kcal/mol

NOCC(C[CH:2]=[CH2:1])[CH3:3]>>NOC[C@@H]1C[C@H:2]([CH3:1])[CH2:3]1
broken C3–H4; formed C1–H4, C2–C3
barrier 98.9 ± 0.6 kcal/mol   energy change 2.6 ± 0.6 kcal/mol

[CH3:1][C:2]1=[N:3][O:4][CH2:5][S:6]1>>[CH3:1][N:3]=[C:2]=[S:6].[O:4]=[CH2:5]
broken C1–C2, N3–O4, C5–S6; formed C1–N3
barrier 51.2 ± 0.4 kcal/mol   energy change -8.0 ± 0.4 kcal/mol

C[C:1]1=N[O:2][CH2:3]S1>>C[C:1]1(N=[O:2])S[CH2:3]1
broken O2–C3; formed C1–C3
barrier 65.9 ± 2.0 kcal/mol   energy change 22.9 ± 0.4 kcal/mol

C[C:1]1=NO[CH2:2][S:3]1>>C/[CH:1]=N/O[CH:2]=[S:3]
broken C1–S3, C2–H4; formed C1–H4
barrier 70.5 ± 0.4 kcal/mol   energy change 10.8 ± 0.4 kcal/mol

C1O[N:2]=C([CH3:1])S1>>C1O[NH:2]C(=[CH2:1])S1
broken C1–H3; formed N2–H3
barrier 74.2 ± 0.4 kcal/mol   energy change 19.3 ± 0.5 kcal/mol

C[C@H]1CC(=S)[C@@H]2O[C@H]1[CH2:1][CH2:2][S:3]2>>C[C@H]1CC(=S)[C@@H]([SH:3])O[C@H]1[CH:1]=[CH2:2]
broken C1–H4, C2–S3; formed S3–H4
barrier 74.5 ± 2.1 kcal/mol   energy change 20.7 ± 0.8 kcal/mol

C[C@H]1CC(=S)[C@H]2SC[CH2:3][C@@H:2]1[O:1]2>>C[C@H]1CC(=S)[C@H]([OH:1])SC/[CH:3]=[CH:2]\1
broken O1–C2, C3–H4; formed O1–H4
barrier 76.1 ± 0.8 kcal/mol   energy change 12.2 ± 0.8 kcal/mol

C[C@H:1]1CC(=S)[C@H]2SCC[C@@H:3]1[O:2]2>>C/[C:1]1=[CH:3]/CCSC([OH:2])C(=S)C1
broken C1–H4, O2–C3; formed O2–H4
barrier 80.4 ± 0.8 kcal/mol   energy change 13.6 ± 0.8 kcal/mol

C[C@@H]1CC(=S)[C@H:1]2O[C@@H]1C[CH2:2][S:3]2>>C[C@@H]1CC(=S)[C:1](=[S:3])O[C@@H]1C[CH3:2]
broken C1–H4, C2–S3; formed C2–H4
barrier 140.4 ± 2.1 kcal/mol   energy change 7.0 ± 0.8 kcal/mol

C(=[NH:1])[B:2]1CO[CH2:3]1>>C1=[N:1][B:2]1CO[CH3:3]
broken N1–H4, B2–C3; formed N1–B2, C3–H4
barrier 48.7 ± 0.4 kcal/mol   energy change -11.4 ± 0.4 kcal/mol

N/[CH:1]=C/[NH:2][S:3]N=[O:4]>>N[CH:1](C=[NH:2])[O:4]N=[S:3]
broken N2–S3; formed C1–O4
barrier 28.0 ± 0.5 kcal/mol   energy change -1.4 ± 0.5 kcal/mol

N/[CH:1]=[CH:2]/N[S:3][N:4]=O>>N[C@H:1]([C@H:2]1N[S:3]1)[N:4]=O
broken S3–N4; formed C1–N4, C2–S3
barrier 36.8 ± 0.5 kcal/mol   energy change 12.2 ± 0.5 kcal/mol

N/[CH:1]=C/[NH:2]S[N:3]=[O:4]>>N[CH:1]1C=[N:2]S[NH:3][O:4]1
broken N2–H5; formed C1–O4, N3–H5
barrier 38.7 ± 0.5 kcal/mol   energy change -9.5 ± 0.5 kcal/mol

N/C=C/[NH:1]S[N:2]=O>>[NH2+]=C/C=[N:1]\S[NH:2][O-]
broken N1–H3; formed N2–H3
barrier 39.4 ± 0.7 kcal/mol   energy change 26.0 ± 2.1 kcal/mol

N/C=C/[NH:1][S:2][N:3]=O>>N/C=C/[N:1]=[S:2].O=[NH:3]
broken N1–H4, S2–N3; formed N3–H4
barrier 40.3 ± 0.8 kcal/mol   energy change 34.2 ± 2.1 kcal/mol

O=[CH:1][C:2]1(N=[O:3])OCCO1>>O=[CH:1][O:3]N=[C:2]1OCCO1
broken C1–C2; formed C1–O3
barrier 41.1 ± 2.1 kcal/mol   energy change -33.5 ± 0.6 kcal/mol

O=C[C:1]1(N=[O:2])O[CH2:3][CH2:4][O:5]1>>O=C[C:1]1=N[O:2][CH2:3]O1.[CH2:4]=[O:5]
broken C1–O5, C3–C4; formed O2–C3
barrier 61.6 ± 2.1 kcal/mol   energy change -2.2 ± 0.6 kcal/mol

CSC(C)C1=C(C)C(Cl)=[CH:1][CH2:2]1>>CSC(C)C1=[CH:2][CH2:1]C(Cl)=C1C
broken C2–H3; formed C1–H3
barrier 33.7 ± 0.8 kcal/mol   energy change -1.9 ± 0.8 kcal/mol

C[CH:3](C1=[C:4](C)C(Cl)=CC1)[S:2][CH3:1]>>C/[CH:3]=C1/CC=C(Cl)[CH:4]1C.[CH2:1]=[S:2]
broken C1–H5, S2–C3; formed C4–H5
barrier 48.1 ± 0.8 kcal/mol   energy change 31.8 ± 0.8 kcal/mol

CSC([CH3:1])[C:2]1=C(C)C(Cl)=[CH:3]C1>>CS[C@H]1[CH2:1][C@@:2]12C[CH2:3]C(Cl)=C2C
broken C1–H4; formed C1–C2, C3–H4
barrier 71.3 ± 0.8 kcal/mol   energy change 9.0 ± 0.8 kcal/mol

CC1=[C:2](C(C)S[CH3:1])C[CH:3]=C1Cl>>CC1=C(Cl)[C@@H:3]2C[C@@H:2]1[C@H](C)S[CH2:1]2
broken C1–H4; formed C1–C3, C2–H4
barrier 93.7 ± 0.8 kcal/mol   energy change 73.2 ± 0.8 kcal/mol

CC1=[C:2](C(C)S[CH3:1])C[CH:3]=C1Cl>>CC1=C(Cl)[C@@H:3]2C[C@@H:2]1[C@@H](C)S[CH2:1]2
broken C1–H4; formed C1–C3, C2–H4
barrier 93.7 ± 0.8 kcal/mol   energy change 73.8 ± 0.8 kcal/mol

C/[CH:1]=C/C=N\[OH:2]>>C[CH2:1]/C=C\N=[O:2]
broken O2–H3; formed C1–H3
barrier 41.1 ± 0.4 kcal/mol   energy change 17.1 ± 0.4 kcal/mol

C/C=C/C=[N:1]\[OH:2]>>C/C=C/C=[NH+:1]\[O-:2]
broken O2–H3; formed N1–H3
barrier 56.8 ± 0.4 kcal/mol   energy change 8.8 ± 0.4 kcal/mol

C/[CH:1]=C/C=[N:2]\O>>C[CH:1]1C=C[N:2]1O
formed C1–N2
barrier 66.2 ± 0.5 kcal/mol   energy change 26.5 ± 0.4 kcal/mol

CC[CH2:1][CH2:2][C:3](=O)N=[S:4]>>CC[CH:1]=[CH2:2].O=[C:3]=N[SH:4]
broken C1–H5, C2–C3; formed S4–H5
barrier 32.5 ± 2.1 kcal/mol   energy change 0.3 ± 2.1 kcal/mol

O=C(CCC[CH3:1])N=[S:2]>>[O-]C1=N[SH+:2][CH2:1]CCC1
broken C1–H3; formed C1–S2, S2–H3
barrier 39.1 ± 2.1 kcal/mol   energy change -1.4 ± 2.1 kcal/mol

CCC[CH2:1]C(=O)N=[S:2]>>CCC/[CH:1]=C(\[O-])N=[SH+:2]
broken C1–H3; formed S2–H3
barrier 42.9 ± 2.1 kcal/mol   energy change 29.6 ± 2.1 kcal/mol

CCC[CH2:1]C(=O)[N:2]=S>>CCC/[CH:1]=C(/[O-])[NH+:2]=S
broken C1–H3; formed N2–H3
barrier 50.8 ± 2.1 kcal/mol   energy change 13.3 ± 2.1 kcal/mol

CCC[CH2:1]C(N=S)=[O:2]>>CCC/[CH:1]=C(/N=S)[OH:2]
broken C1–H3; formed O2–H3
barrier 66.8 ± 2.1 kcal/mol   energy change 9.1 ± 2.1 kcal/mol

C=C[N:1](C(C)=[CH2:4])[CH:2]=[NH:3]>>C=C[N:1]=C(C)[CH3:4].[CH:2]#[N:3]
broken N1–C2, N3–H5; formed C4–H5
barrier 43.8 ± 0.6 kcal/mol   energy change 8.3 ± 0.6 kcal/mol

C=C(C)[N:2](C=[CH2:1])[CH:3]=[NH:4]>>C=C(C)/[N:2]=C/[CH3:1].[CH:3]#[N:4]
broken N2–C3, N4–H5; formed C1–H5
barrier 44.4 ± 0.6 kcal/mol   energy change 7.8 ± 0.6 kcal/mol

CC(N(C=N)C=[CH2:1])=[CH2:2]>>C[C-]1[N+](C=N)=C[CH2:1][CH2:2]1
formed C1–C2
barrier 53.3 ± 0.6 kcal/mol   energy change 23.6 ± 0.6 kcal/mol

C=C[N:1](C=[NH:2])[C:3](C)=[CH2:4]>>C=C/[N:1]=C/[NH2:2].C[C:3]#[CH:4]
broken N1–C3, C4–H5; formed N2–H5
barrier 64.8 ± 0.6 kcal/mol   energy change 30.7 ± 0.6 kcal/mol

CC([N:3](C=N)[CH:2]=[CH2:1])=[CH2:4]>>CC(=[N:3]C=N)[CH3:4].[CH:1]#[CH:2]
broken C1–H5, C2–N3; formed C4–H5
barrier 72.6 ± 0.6 kcal/mol   energy change 35.1 ± 0.6 kcal/mol

N=CN(C(=[CH2:3])[CH3:4])[CH:2]=[CH2:1]>>N=CN1C(=[CH2:4])[CH2:3][CH2:1][CH2:2]1
broken C4–H5; formed C1–C3, C2–H5
barrier 75.7 ± 2.1 kcal/mol   energy change -17.0 ± 0.6 kcal/mol

O=[c:1]1s[n:3]c[o:2]1>>O=[C:1]1S[N:3]1C=[O:2]
broken C1–O2; formed C1–N3
barrier 52.5 ± 0.4 kcal/mol   energy change 34.9 ± 0.4 kcal/mol

O=[c:1]1[o:2]cn[s:3]1>>C(N=[S:3])=[O:2].[O+]#[C-:1]
broken C1–O2, C1–S3
barrier 53.9 ± 0.4 kcal/mol   energy change 51.3 ± 2.0 kcal/mol

O=[c:1]1[o:2][cH:3][n:4][s:5]1>>O=[C:1]=[S:5].[O:2]=[C:3]=[NH:4]
broken C1–O2, C3–H6, N4–S5; formed N4–H6
barrier 58.8 ± 0.4 kcal/mol   energy change -17.2 ± 0.4 kcal/mol

C1C2=C1[S:2][CH2:1]O2>>C1C([O+]=[CH2:1])=C1[S-:2]
broken C1–S2
barrier 42.0 ± 0.5 kcal/mol   energy change 27.9 ± 2.0 kcal/mol